Loss of ammonia: 10 computed examples (electronic energies, gas phase; products apart; closed-shell steps only; machine-learned potential, ±0.6 kcal/mol)

barrier, reaction energy in kcal/mol
N[C@@]1(O)C[C@@H](O)C[C@@H]1S | N.O=C1C[C@@H](O)C[C@@H]1S | 38 | 7
CNC(=O)CC(CN)NC | C=C(CC(=O)NC)NC.N | 81 | 9
C#COC(=S)C(=O)C(C)(N)O | C#COC(=S)C(=O)C(C)=O.N | 40 | 13
CC(=O)[C@@H](C)[C@H](N)O | CC(=O)C(C)C=O.N | 42 | 14
C#CCOCC(C)CN | C#CCOCC(=C)C.N | 75 | 14
C[Si@@H]1C[C@H](N)CP1 | C[SiH]1CC=CP1.N | 67 | 15
CC(N)[SiH](C)C | C=C[SiH](C)C.N | 70 | 13
CC[C@@H](C)[C@@H](N)[SiH2]OC | CC/C(C)=C/[SiH2]OC.N | 75 | 8
CCC(CC)C(N)=O | CCC(=C=O)CC.N | 81 | 39
C[Si@@H]1C[C@H](N)CP1 | C[SiH]1C=CCP1.N | 63 | 15